Lowest calculated barriers found (gas phase, no zero-point energy; products apart, ions in contact; from a machine-learned potential)

# N=C1C(=O)[C@@H]2C[C@@]1(O)O2

| product | reaction energy (kcal/mol) | barrier (kcal/mol) |
|---|---|---|
| C=C(O)C(=N)C(=O)C=O | -6.2 ± 0.6 | 33.2 ± 2.1 |
| C=CC(=O)C(=N)C(=O)O | -26.1 ± 0.6 | 45.2 ± 0.6 |
| CC1OC(=O)C(=N)C1=O | -32.1 ± 0.6 | 77.7 ± 0.6 |
| N=C1C(=C=O)CC1(O)O | -1.3 ± 0.6 | 78.8 ± 0.6 |

# CCC(CN)NCCl

| product | reaction energy (kcal/mol) | barrier (kcal/mol) |
|---|---|---|
| C=[NH+]C(CC)CN.[Cl-] | 8.9 ± 0.6 | 25.7 ± 0.6 |
| CC/C=N/CCl.CN | 23.2 ± 0.6 | 82.3 ± 2.1 |
| C/C=C\CN.NCCl | 20.3 ± 0.6 | 83.5 ± 0.6 |
| CC.NC/C=[NH+]/[CH-]Cl | 51.9 ± 0.6 | 89.5 ± 0.6 |
| CC/C(CN)=N/CCl.[H][H] | 34.0 ± 0.6 | 106.6 ± 0.6 |
| CC/C=N\CCl.CN | 26.1 ± 0.6 | 107.6 ± 0.6 |
| C=N.CCCNCCl | 23.3 ± 0.6 | 109.5 ± 0.6 |

# C[C@@H]1N[C@]2(S)[C@@H](N)[C@@H]2S1

| product | reaction energy (kcal/mol) | barrier (kcal/mol) |
|---|---|---|
| C[C@@H]1[NH2+][C@]2([S-])[C@@H](N)[C@@H]2S1 | 18.8 ± 0.6 | 31.0 ± 0.6 |
| C/C=N/[C@]1(S)[C@@H](N)[C@@H]1S | 11.3 ± 0.7 | 39.4 ± 0.7 |
| CC1NC(C=N)=CS1.S | -0.4 ± 0.6 | 39.8 ± 0.7 |
| C/C=N\[C@]1(S)[C@@H](N)[C@@H]1S | 15.2 ± 0.6 | 43.8 ± 0.7 |
| C[C@@H]1NC(=S)[C@@H](N)CS1 | -26.7 ± 0.6 | 56.9 ± 0.6 |

# CO/C=C(\C)C(C)(Cl)CO

| product | reaction energy (kcal/mol) | barrier (kcal/mol) |
|---|---|---|
| C=O.COC/C(C)=C(/C)Cl | 24.8 ± 0.7 | 51.1 ± 0.7 |
| CC(C)(C=O)C(C)(Cl)CO | -16.5 ± 0.7 | 80.2 ± 0.7 |